Easiest computed reactions found for C=CCOC, by partner (electronic energies, gas phase; reactants and products apart; closed-shell steps only)

- hydroxylamine → COCC(C)NO (barrier 1.97 ± 0.02 eV, reaction energy -1.06 ± 0.02 eV)
- 2-methoxybutadiene → COCC1CC=C(OC)CC1 (barrier 1.07 ± 0.02 eV, reaction energy -1.98 ± 0.02 eV)
- phenol → COC[C@H]1C[C@H]2C=C[C@@H]1C(O)=C2 (barrier 1.53 ± 0.02 eV, reaction energy 0.02 ± 0.02 eV)
- ethanol → CCOC(C)COC (barrier 2.21 ± 0.01 eV, reaction energy -0.85 ± 0.01 eV)
- aniline → COC[C@H]1C[C@@]2(N)C=C[C@@H]1C=C2 (barrier 1.66 ± 0.04 eV, reaction energy 0.13 ± 0.04 eV)
- vinyl alcohol → COCC(C)CC=O (barrier 1.14 ± 0.01 eV, reaction energy -1.53 ± 0.01 eV)
- hydrogen chloride → COCC(C)Cl (barrier 1.57 ± 0.02 eV, reaction energy -0.97 ± 0.02 eV)
- ammonia → COCC(C)N (barrier 2.23 ± 0.02 eV, reaction energy -0.84 ± 0.02 eV)
- trimethylphosphine → C.C=CC(OC)P(C)C (barrier 4.40 ± 0.03 eV, reaction energy -0.10 ± 0.03 eV)